Loss of hydrogen bromide: 12 computed examples (electronic energies, gas phase; products apart; closed-shell steps only; from a machine-learned potential, ±3 kJ/mol)

(reaction energy; kJ/mol)
- C=C(C)COC(N)(O)Br → Br.C=C(C)COC(N)=O: -49
- C=C(C)COC(N)(O)Br → Br.C=C(C)COC(=N)O: 34
- OC1(Br)CCCS1 → Br.O=C1CCCS1: -1
- CC(N)(Br)OC=O → Br.CC(=N)OC=O: 60
- CO/C(C)=C(\OC)C(C)Br → Br.C=C(OC)/C(=C/C)OC: 64
- CCC(P)(Br)C(C)(O)O → Br.CCC(=P)C(C)(O)O: 80
- C#CC(Br)(CC)C(CN)CN → Br.C#C/C(=C\C)C(CN)CN: 58
- C[SiH2]C(Br)(CO)CC(C)C → Br.C[SiH2]/C(=C/O)CC(C)C: 53
- C#CC(C)(C)C(Br)CC → Br.C#CC(C)(C)/C=C/C: 87
- CCC(P)(Br)C(C)(O)O → Br.C/C=C(\P)C(C)(O)O: 82
- OC1=C(Br)CCCS1 → Br.O=C=C1CCCS1: 89
- C=CC[C@@H](Br)[C@@H](F)CC → Br.C=CC/C=C(\F)CC: 83